Calculated reactions, lowest barriers found (electronic energies, gas phase; products apart; closed-shell steps only)

{"reactant": "CC1=CCOC1C", "reactions_kcal_mol": [{"product": "C=CC(C)C(C)=O", "reaction_energy": -3, "barrier": 66, "error": 2}, {"product": "C/C=C(\\C)CC=O", "reaction_energy": 1, "barrier": 67, "error": 1}, {"product": "C.Cc1ccoc1", "reaction_energy": 3, "barrier": 73, "error": 1, "type": "loss of methane"}, {"product": "C[C@H]1[C@@H]2CO[C@]12C", "reaction_energy": 31, "barrier": 77, "error": 1}]}